Isomers by computed energy, kcal/mol (gas phase, electronic energies; best shapes found; ±0.6 kcal/mol)

C=C(C)C(C)(F)Br < C=C(F)C(C)(C)Br < C[C@@]1(F)C[C@@]1(C)Br
0, 1, 9

N=C1C=CC(CN)OC1 < N[C@@H]1[C@H]2C=C[C@]1(N)CO2 < NCC1C=C=C(N)CO1
0, 1, 40

CC1PCC(=O)C1=O < COC1=CPCC1=O < COc1c[pH]cc1O < COC1=C(O)CP=C1 < COC1C=PCC1=O < COC12CP1CC2=O < C=P/C=C(\C=O)OC
0, 12, 16, 19, 20, 22, 38

CC1=CN[C@@H](C)[C@]1(F)C#N < C=C1CN[C@@H](C)[C@]1(F)C#N < C=C(C)C(F)(C#N)C(C)=N < C[C@@]12CN[C@@H](C1)[C@]2(F)C#N < C=CNC/C(C)=C(/F)C#N < C[C@@H]1N2C[C@@]2(C)[C@@]1(F)C#N < C=C1CN2C(=N)[C@@]1(F)[C@@H]2C < C=CNCC(=C)C(F)=C=N < C#CCNC(C)C(F)=C=N
0, 8, 13, 18, 21, 33, 41, 51, 72

C=C1CCN=C([SiH3])C1 < [SiH3]C1=NCC[C@@H]2C[C@H]12 < C=C1CCN2[SiH2]C2C1 < C=NC1([SiH3])CC(=C)C1
0, 6, 7, 27

CCOCNC(C)=O < CCOC/N=C(\C)O < CCOCOC(C)=N < C=C(O)NCOCC < CCO[C@@H]1N[C@@]1(C)O
0, 15, 16, 26, 34

CN/C=N/C=C/C=O < C#CC(=O)NCNC < CNCNC#CC=O < CNCN=C=C=CO < C[NH2+]CN=C=C=C[O-]
0, 20, 37, 43, 56

CS(=O)(=O)[C@@H]1N[C@@H]1CN < CS(=O)([O-])=C/[NH+]=C\CN < CS(=O)(O)=C/N=C/CN < C=S(=O)(O)C1NC1CN < CS(=O)(O)=C1NC1CN < CS(=O)(=O)C1N[C-]1C[NH3+]
0, 12, 31, 46, 60, 62

CSC(N)C=C(C)C < CS[C@@H]1N[C@H]1C(C)C < CS/C=[NH+]/[CH-]C(C)C < CS[C]C(N)C(C)C
0, 10, 29, 42

CN(C)[C@@H]1N[C@@H]1[N+](=O)[O-] < CN(C)[C@@H]1N[C@@H]1ON=O < CN(C)C1C=[N+]([O-])ON1 < CN(C)C1N/C1=[N+](\[O-])O < C[N+](C)([O-])[C@@H]1N[C@@H]1N=O
0, 3, 23, 29, 42